Calculated relative energies of isomers, kJ/mol (gas phase, electronic energies; best shapes found; from a machine-learned potential, ±3 kJ/mol)

| isomer | energy |
|---|---|
| C=C(OC)C(Cl)CC | 0 |
| CC/C(C)=C(\Cl)OC | 9 |
| C=C(CC)C(Cl)OC | 10 |
| CC/C=C(\CCl)OC | 13 |
| CC[C@H]1C[C@]1(Cl)OC | 45 |

| isomer | energy |
|---|---|
| N#CC1(Cl)OCCC1=O | 0 |
| N#CC(=O)C(=O)CCCl | 5 |
| C=CC(=O)C(O)(Cl)C#N | 24 |
| N#CC1(Cl)OCC=C1O | 35 |
| N=C=C(Cl)C(=O)CC=O | 77 |
| N#CC(Cl)OCC=C=O | 80 |
| N=C=C(Cl)OCC=C=O | 206 |